Easiest reactions found, calculated (gas phase, no zero-point energy; relative to separate molecules; from a machine-learned potential, ±0.8 kcal/mol)

B.CC(Br)c1ccc(Cl)cc1
→ B[C@@H]1C=C(Cl)C=C[C@H]1[C@H](C)Br: activation energy 12 kcal/mol, energy change 0 kcal/mol  (addition)
→ B[C@@H]1C=C([C@@H](C)Br)C=C[C@H]1Cl: activation energy 14 kcal/mol, energy change -2 kcal/mol  (addition)
→ B[C@@H]1C=C(Cl)CC=C1[C@H](C)Br: activation energy 38 kcal/mol, energy change -4 kcal/mol  (addition)

---

B.BrCCOc1ccccc1
→ BC1C=C(OCCBr)C=CC1: activation energy 12 kcal/mol, energy change +2 kcal/mol  (addition)
→ B[C@@H]1C=CC=C[C@H]1OCCBr: activation energy 13 kcal/mol, energy change +1 kcal/mol  (addition)
→ BC1C=CCC=C1OCCBr: activation energy 36 kcal/mol, energy change -2 kcal/mol  (addition)
→ BC1C=CCC(OCCBr)=C1: activation energy 40 kcal/mol, energy change 0 kcal/mol  (addition)